Computed reactions, easiest found (gas phase, no zero-point energy; reactants and products apart; closed-shell steps only)

{
 "reactant": "COC(=O)OCO.O=COO",
 "reactions_kj_mol": [
  {
   "product": "COC(=O)OCOC=O.OO",
   "reaction_energy": 27,
   "barrier": 185,
   "error": 2
  }
 ]
}

{
 "reactant": "CCO.COC(=O)OCc1ccco1",
 "reactions_kj_mol": [
  {
   "product": "CCOC(=O)OCc1ccco1.CO",
   "reaction_energy": 0,
   "barrier": 212,
   "error": 2
  }
 ]
}

{
 "reactant": "N#CC1=C(F)N1",
 "reactions_kj_mol": [
  {
   "product": "N#CC#CNF",
   "reaction_energy": 31,
   "barrier": 216,
   "error": 9
  }
 ]
}

{
 "reactant": "C=NC(O)NS.CCC1=NC1O",
 "reactions_kj_mol": [
  {
   "product": "CCC1=N[C@@H]1OCN[C@@H](O)NS",
   "reaction_energy": -67,
   "barrier": 191,
   "error": 4,
   "type": "addition"
  }
 ]
}